Computed reactant, transition state and product (gas phase, no zero-point energy; machine-learned potential, ±3 kJ/mol)

CC#CC(N)(CC)OCC → CC=C=C(N)CC.CC=O (loss of acetaldehyde)

Start (Å)
C 1.1 0.0 -3.4
C 0.4 0.2 -2.1
C -0.1 0.3 -1.0
C -0.8 0.4 0.3
N -1.9 1.2 0.2
C -1.2 -1.0 0.8
C -2.2 -1.7 -0.2
O 0.1 1.0 1.2
C 1.4 0.3 1.5
C 2.3 1.2 2.1
H 2.1 -0.2 -3.3
H 1.0 1.0 -3.9
H 0.6 -0.7 -4.0
H -2.3 1.4 1.1
H -1.6 2.1 -0.2
H -1.7 -0.8 1.8
H -0.4 -1.6 1.0
H -1.7 -1.9 -1.1
H -2.5 -2.6 0.3
H -3.1 -1.1 -0.4
H 1.8 -0.1 0.5
H 1.2 -0.6 2.1
H 3.2 0.7 2.4
H 1.8 1.6 3.1
H 2.5 2.1 1.5

Saddle point (Å), 181 kJ/mol above the start
C 2.0 -0.3 -2.3
C 1.0 -0.0 -1.3
C -0.3 0.1 -1.0
C -1.1 0.2 0.1
N -1.9 1.4 0.2
C -1.8 -1.0 0.6
C -2.9 -1.5 -0.3
O 0.2 0.4 1.5
C 1.5 0.3 1.3
C 2.3 1.5 1.4
H 2.9 -0.6 -1.9
H 2.2 0.6 -2.9
H 1.7 -1.1 -3.0
H -2.3 1.5 1.1
H -1.4 2.2 -0.1
H -2.1 -0.8 1.6
H -1.0 -1.8 0.7
H -2.6 -1.8 -1.3
H -3.4 -2.4 0.2
H -3.7 -0.7 -0.4
H 1.5 0.1 -0.0
H 1.9 -0.6 1.6
H 3.3 1.4 1.1
H 2.3 1.8 2.5
H 1.9 2.4 0.9

Product (Å), 10 kJ/mol from the start
C 2.0 -0.2 -2.8
C 1.7 0.1 -1.3
C 0.6 -0.0 -0.7
C -0.7 -0.1 -0.2
N -1.6 1.0 -0.2
C -1.2 -1.4 0.3
C -2.4 -1.9 -0.5
O -0.8 0.9 2.8
C 0.4 0.9 2.5
C 1.2 2.0 2.2
H 2.7 -1.0 -2.9
H 2.4 0.7 -3.2
H 1.1 -0.4 -3.3
H -2.0 1.1 0.7
H -1.1 1.9 -0.5
H -1.6 -1.2 1.3
H -0.4 -2.1 0.4
H -2.0 -2.1 -1.6
H -2.8 -2.8 -0.1
H -3.2 -1.2 -0.6
H 2.6 0.3 -0.7
H 0.9 -0.1 2.6
H 1.6 1.8 1.2
H 2.1 2.1 2.9
H 0.6 2.9 2.1

Bond lengths, start to saddle to product (Å; atoms in order): C4–O8 1.44, 1.96, 3.22; C9–H21 1.09, 1.30, 3.97; C2–H21 2.94, 1.36, 1.09


COc1ccc(CO[SiH2][SiH3])cc1 → C=O.[SiH3][SiH2]OCc1ccccc1 (loss of formaldehyde)

Start (Å)
C 0.2 -0.2 1.7
O 1.6 -0.2 1.6
Si 2.6 -0.9 2.8
C -0.4 0.4 0.5
C -0.4 -0.3 -0.7
C -0.9 0.2 -1.9
C -1.4 1.5 -1.9
O -1.9 2.2 -3.0
C -1.9 1.5 -4.2
C -1.4 2.3 -0.7
C -0.9 1.7 0.5
Si 2.2 -3.2 2.9
H -0.1 0.4 2.6
H -0.1 -1.2 1.8
H 2.3 -0.3 4.1
H 3.9 -0.6 2.4
H -0.0 -1.3 -0.7
H -0.9 -0.4 -2.8
H -2.5 0.6 -4.1
H -0.9 1.2 -4.5
H -2.3 2.1 -4.9
H -1.8 3.3 -0.7
H -0.9 2.3 1.4
H 0.8 -3.5 3.3
H 3.1 -3.8 3.8
H 2.4 -3.8 1.6

Saddle point (Å), 452 kJ/mol above the start
C 0.3 -0.0 1.7
O 1.7 -0.0 1.6
Si 2.6 -0.8 2.6
C -0.4 0.4 0.4
C -0.7 -0.6 -0.6
C -1.2 -0.2 -1.8
C -1.5 1.1 -2.0
O -3.2 1.4 -2.7
C -2.3 1.6 -3.6
C -1.1 2.1 -1.1
C -0.6 1.7 0.1
Si 2.3 -3.1 2.6
H -0.0 0.7 2.5
H -0.1 -1.0 2.0
H 2.4 -0.3 4.0
H 4.0 -0.5 2.3
H -0.5 -1.6 -0.4
H -1.5 -1.0 -2.5
H -2.2 0.9 -4.4
H -1.1 1.4 -3.2
H -2.1 2.6 -4.0
H -1.3 3.2 -1.4
H -0.3 2.5 0.8
H 0.9 -3.4 3.0
H 3.2 -3.7 3.7
H 2.6 -3.7 1.3

Product (Å), 43 kJ/mol from the start
C 0.2 -0.1 1.1
O 1.5 -0.2 1.5
Si 2.0 -0.9 2.9
C 0.0 0.4 -0.3
C -0.1 -0.5 -1.3
C -0.1 -0.1 -2.7
C -0.1 1.3 -2.9
O -4.0 1.7 -2.6
C -3.2 1.6 -1.6
C 0.0 2.2 -1.9
C 0.1 1.7 -0.6
Si 1.5 -3.1 3.0
H -0.3 0.6 1.8
H -0.3 -1.1 1.2
H 1.4 -0.2 4.0
H 3.5 -0.7 3.0
H -0.1 -1.6 -1.1
H -0.2 -0.8 -3.5
H -2.6 0.7 -1.5
H -0.2 1.6 -4.0
H -3.1 2.4 -0.9
H 0.0 3.3 -2.1
H 0.2 2.5 0.2
H -0.0 -3.3 3.0
H 2.0 -3.7 4.3
H 2.0 -3.9 1.9

Bond lengths, start to saddle to product (Å; atoms in order): C7–O8 1.36, 1.81, 3.94; C9–H20 1.09, 1.26, 3.87; C7–H20 2.67, 1.27, 1.08


CC(=O)O[SiH2]OCC(N)=O → CC(=O)O[Si@H]1OC[C@H](N)O1

Start (Å)
C -0.4 -1.8 -0.3
O 0.2 -0.6 -0.7
Si 0.9 0.4 0.4
C 0.4 -2.5 0.7
N 0.1 -3.8 1.0
O 1.3 -1.9 1.3
O 0.7 1.9 -0.3
C -0.6 2.4 -0.5
C -0.6 3.7 -1.2
O -1.6 1.8 -0.1
H -1.4 -1.6 0.1
H -0.6 -2.4 -1.2
H 2.4 0.4 0.4
H 0.3 0.4 1.7
H -0.7 -4.3 0.4
H 0.6 -4.3 1.7
H 0.0 4.4 -0.7
H -1.7 4.1 -1.1
H -0.3 3.6 -2.2

Saddle point (Å), 192 kJ/mol above the start
C -1.2 -2.1 -0.3
O -1.6 -0.8 -0.1
Si -0.3 0.0 0.6
C 0.1 -2.2 0.4
N 0.9 -3.3 0.3
O 0.2 -1.5 1.5
O 0.3 1.3 -0.3
C -0.3 2.5 -0.3
C 0.6 3.6 -0.7
O -1.5 2.7 0.1
H -1.9 -2.8 0.2
H -1.1 -2.3 -1.3
H 0.6 -0.9 -0.4
H -0.6 0.8 1.8
H 0.8 -3.8 -0.5
H 1.7 -3.3 0.9
H 1.4 3.7 -0.1
H 0.0 4.6 -0.7
H 0.9 3.4 -1.7

Product (Å), -76 kJ/mol from the start
C -1.1 -1.9 -0.5
O -1.4 -0.5 -0.3
Si -0.4 0.1 0.8
C 0.4 -2.1 -0.1
N 0.6 -3.4 0.5
O 0.7 -1.1 0.9
O 0.4 1.4 0.2
C -0.3 2.6 -0.0
C 0.5 3.7 -0.5
O -1.5 2.6 0.2
H -1.7 -2.6 0.1
H -1.2 -2.1 -1.6
H 1.1 -1.9 -0.9
H -1.0 0.5 2.1
H 0.2 -4.1 -0.1
H 1.6 -3.6 0.6
H 1.3 3.9 0.2
H -0.1 4.6 -0.6
H 0.9 3.5 -1.5

Changing bonds at start, saddle and product (Å; atoms numbered as listed): Si3–H13 1.46, 1.67, 3.02; Si3–O6 2.55, 1.83, 1.63; C4–H13 3.53, 1.65, 1.10